Calculated start, saddle point and product (gas phase, electronic energies; machine-learned potential, ±0.03 eV)

C/C(=C/Cl)CCCl → C=C/C(C)=C\Cl.Cl (loss of hydrogen chloride)

Start (Å)
C -1.1 0.8 1.2
C 0.1 0.3 0.6
C 1.3 0.9 0.8
Cl 2.8 0.4 0.2
C 0.1 -1.0 -0.2
C 0.1 -0.8 -1.7
Cl -1.3 0.1 -2.3
H -1.5 0.1 1.9
H -1.0 1.7 1.8
H -1.9 1.0 0.4
H 1.4 1.8 1.4
H 0.9 -1.6 0.1
H -0.8 -1.6 0.1
H 1.0 -0.2 -2.0
H 0.1 -1.7 -2.2

Saddle point (Å), 2.57 eV above the start
C -0.6 1.3 0.6
C 0.5 0.3 0.5
C 1.6 0.5 1.4
Cl 2.9 -0.6 1.4
C 0.4 -0.8 -0.4
C -0.3 -0.7 -1.6
Cl -2.4 -1.7 -0.8
H -1.6 0.8 0.8
H -0.5 2.0 1.4
H -0.7 1.9 -0.3
H 1.6 1.3 2.1
H 1.2 -1.6 -0.4
H -0.7 -1.4 -0.2
H -0.9 0.2 -1.8
H -0.3 -1.5 -2.3

Product (Å), +0.52 eV from the start
C -0.5 1.4 0.4
C 0.6 0.4 0.4
C 1.4 0.3 1.5
Cl 2.6 -0.9 1.7
C 0.7 -0.6 -0.7
C -0.1 -0.6 -1.8
Cl -2.5 -1.9 0.7
H -1.5 1.0 0.3
H -0.5 2.1 1.2
H -0.4 2.1 -0.5
H 1.3 1.0 2.3
H 1.4 -1.3 -0.7
H -1.5 -1.7 -0.0
H -0.9 0.2 -1.9
H -0.0 -1.3 -2.6

Bond lengths, start to saddle to product (Å; atoms in order): C5-H13 1.09, 1.26, 2.49; C6-Cl7 1.79, 2.48, 3.69; Cl7-H13 2.93, 1.87, 1.28


BNC(C)(CN)C(=O)CC → BN/C(C)=C(\O)CC.C=N

Start (Å)
B -2.6 -0.6 1.7
N -1.3 -0.4 1.4
C -0.6 0.1 0.2
C -1.3 1.4 -0.3
C -0.9 -1.0 -1.0
N -0.3 -2.3 -0.7
C 0.9 0.2 0.4
O 1.4 -0.2 1.4
C 1.7 0.9 -0.7
C 3.2 0.8 -0.4
H -2.9 -1.0 2.7
H -3.4 -0.4 0.8
H -0.6 -0.6 2.1
H -0.9 1.7 -1.3
H -1.1 2.2 0.4
H -2.3 1.3 -0.4
H -1.9 -1.1 -1.1
H -0.4 -0.6 -1.9
H 0.7 -2.3 -0.6
H -0.7 -2.7 0.2
H 1.4 1.9 -0.7
H 1.4 0.4 -1.6
H 3.7 1.3 -1.2
H 3.5 -0.2 -0.3
H 3.4 1.3 0.6

Saddle point (Å), 1.92 eV above the start
B -2.7 0.0 1.7
N -1.4 -0.2 1.4
C -0.6 0.4 0.4
C -1.3 1.6 -0.4
C -0.9 -1.6 -1.2
N 0.1 -2.4 -0.8
C 0.7 0.0 0.3
O 1.1 -1.0 0.9
C 1.7 0.7 -0.6
C 3.1 0.7 -0.0
H -3.2 -0.6 2.7
H -3.4 0.8 1.1
H -0.8 -0.8 1.9
H -0.6 2.0 -1.1
H -1.5 2.4 0.3
H -2.2 1.3 -0.8
H -1.7 -1.5 -0.5
H -0.9 -1.2 -2.2
H 0.8 -2.5 -1.5
H 0.6 -2.0 0.2
H 1.4 1.7 -1.0
H 1.7 0.1 -1.6
H 3.8 1.2 -0.7
H 3.4 -0.2 0.3
H 3.0 1.4 0.9

Product (Å), +1.04 eV from the start
B -2.8 0.2 1.9
N -1.5 -0.1 1.4
C -0.6 0.6 0.6
C -1.1 2.0 0.2
C -0.7 -2.5 -1.8
N 0.5 -2.7 -1.6
C 0.5 0.1 0.2
O 0.8 -1.2 0.7
C 1.6 0.7 -0.7
C 2.8 1.1 0.2
H -3.3 -0.6 2.5
H -3.3 1.3 1.6
H -1.1 -1.0 1.6
H -0.3 2.5 -0.4
H -1.3 2.6 1.1
H -2.0 2.0 -0.4
H -1.2 -1.9 -1.0
H -1.3 -2.9 -2.6
H 0.9 -3.3 -2.3
H 1.0 -1.8 -0.0
H 1.2 1.5 -1.2
H 1.9 -0.1 -1.4
H 3.6 1.4 -0.5
H 3.2 0.2 0.7
H 2.6 1.9 0.9

Changing bonds at start, saddle and product (Å; atoms numbered as listed): C3-C5 1.55, 2.55, 3.93; N6-H20 1.01, 1.16, 1.90; O8-H20 3.45, 1.34, 0.98